Isomers by computed energy, kcal/mol (electronic energies, gas phase; best shapes found; ±0.5 kcal/mol)

CN=C=CCC=O < C=CC1=CON1C < CN1OC2CC=C21
0.0, 44.1, 87.0